Computed reactions, easiest found (gas phase, electronic energies; relative to separate molecules; products apart, ions in contact; closed-shell steps only)

reactant: CCC(C)(CF)OC
product: C/C=C(/C)CF.CO
barrier: 68.0 ± 0.6 kcal/mol
reaction energy: 16.8 ± 0.6 kcal/mol

reactant: CCC(C)(CF)OC
product: C=C(CC)CF.CO
barrier: 68.0 ± 0.6 kcal/mol
reaction energy: 17.6 ± 0.6 kcal/mol

reactant: CCC(C)(CF)OC
product: C/C=C(\C)CF.CO
barrier: 68.4 ± 0.6 kcal/mol
reaction energy: 15.8 ± 0.6 kcal/mol

reactant: CCC(C)(CF)OC
product: CC/C(C)=C/F.CO
barrier: 70.9 ± 0.6 kcal/mol
reaction energy: 15.5 ± 0.6 kcal/mol

reactant: CCC(C)(CF)OC
product: C=O.CCC(C)CF
barrier: 87.4 ± 2.1 kcal/mol
reaction energy: 10.5 ± 0.6 kcal/mol

reactant: CCC(C)(CF)OC
product: C/C=C(/C)OC.CF
barrier: 92.6 ± 2.1 kcal/mol
reaction energy: 23.2 ± 0.6 kcal/mol

reactant: CCC(C)(CF)OC
product: COC1(C)CCC1.F
barrier: 97.8 ± 0.6 kcal/mol
reaction energy: 13.7 ± 0.6 kcal/mol

reactant: CN[SiH](C)C.NCC1=NOC1
product: CN/N=C(/CN)CO[SiH](C)C
barrier: 45.7 ± 2.1 kcal/mol
reaction energy: -52.9 ± 0.8 kcal/mol

reactant: C[C@@H]1[SiH2][C@@]1(C)C(=N)N
product: CC1=C([NH-])[NH2+][SiH2]C1C
barrier: 23.4 ± 0.6 kcal/mol
reaction energy: 4.9 ± 0.6 kcal/mol

reactant: C[C@@H]1[SiH2][C@@]1(C)C(=N)N
product: C[C@@H]1[SiH-][C@@]1(C)C(N)=[NH2+]
barrier: 30.4 ± 0.6 kcal/mol
reaction energy: 11.0 ± 0.6 kcal/mol

reactant: C[C@@H]1[SiH2][C@@]1(C)C(=N)N
product: C=C(C(=N)N)C(C)[SiH3]
barrier: 44.0 ± 0.6 kcal/mol
reaction energy: -9.8 ± 0.6 kcal/mol

reactant: C[C@@H]1[SiH2][C@@]1(C)C(=N)N
product: C[C@@H]1[SiH2][C@@]1(C)C#N.N
barrier: 64.2 ± 0.6 kcal/mol
reaction energy: 7.9 ± 0.6 kcal/mol

reactant: N/C=C(/Cl)[C@@H](NO)[C@H](N)O
product: N.N=C[C@H](Cl)[C@H](C=O)NO
barrier: 41.0 ± 0.7 kcal/mol
reaction energy: 16.4 ± 0.7 kcal/mol

reactant: N/C=C(/Cl)[C@@H](NO)[C@H](N)O
product: N.N/C=C(/Cl)C(C=O)NO
barrier: 44.9 ± 0.7 kcal/mol
reaction energy: 12.5 ± 0.7 kcal/mol

reactant: N/C=C(/Cl)[C@@H](NO)[C@H](N)O
product: N=C(/C(Cl)=C\N)C(N)O.O
barrier: 61.9 ± 0.7 kcal/mol
reaction energy: -34.2 ± 0.7 kcal/mol

reactant: N/C=C(/Cl)[C@@H](NO)[C@H](N)O
product: Cl.NC#C[C@@H](NO)[C@H](N)O
barrier: 75.4 ± 0.7 kcal/mol
reaction energy: 36.2 ± 0.7 kcal/mol

reactant: N/C=C(/Cl)[C@@H](NO)[C@H](N)O
product: Cl.NC=C=C(NO)C(N)O
barrier: 75.8 ± 0.7 kcal/mol
reaction energy: 32.2 ± 0.7 kcal/mol

reactant: COC(CN)OCN
product: C=N.COC(O)CN
barrier: 50.5 ± 0.6 kcal/mol
reaction energy: 13.0 ± 0.6 kcal/mol

reactant: COC(CN)OCN
product: CN.COC(=O)CN
barrier: 62.8 ± 0.6 kcal/mol
reaction energy: -9.1 ± 0.6 kcal/mol

reactant: COC(CN)OCN
product: COCCN.NC=O
barrier: 78.8 ± 0.6 kcal/mol
reaction energy: -3.9 ± 0.6 kcal/mol

reactant: COC(CN)OCN
product: C=N.CO.[CH]OCN
barrier: 91.4 ± 0.6 kcal/mol
reaction energy: 90.3 ± 0.6 kcal/mol

reactant: C=C(F)C#CC.FC12O[C]N1S2
product: C=C(F)C1=C(C)[C@@]12O[C@]1(F)SN21
barrier: 0.7 ± 0.8 kcal/mol
reaction energy: -63.0 ± 0.9 kcal/mol

reactant: N#CCC(Cl)CC[O-]
product: N#C/C=C/CCO.[Cl-]
barrier: 6.1 ± 0.6 kcal/mol
reaction energy: -25.3 ± 0.6 kcal/mol

reactant: N#CCC(Cl)CC[O-]
product: C=CCC#N.C=O.[Cl-]
barrier: 15.5 ± 0.6 kcal/mol
reaction energy: -8.6 ± 0.6 kcal/mol

reactant: N#CCC(Cl)CC[O-]
product: N#CCC1CCO1.[Cl-]
barrier: 16.0 ± 0.6 kcal/mol
reaction energy: -19.0 ± 0.6 kcal/mol

reactant: N#CCC(Cl)CC[O-]
product: N#CC[C-](Cl)CCO
barrier: 19.7 ± 0.6 kcal/mol
reaction energy: 13.9 ± 0.6 kcal/mol

reactant: N#CCC(Cl)CC[O-]
product: C=CCCOC#N.[Cl-]
barrier: 29.9 ± 0.6 kcal/mol
reaction energy: -9.4 ± 0.6 kcal/mol

reactant: N#CCC(Cl)CC[O-]
product: N#CC/C=C/CO.[Cl-]
barrier: 38.1 ± 0.6 kcal/mol
reaction energy: -24.8 ± 0.6 kcal/mol

reactant: NC1C(=O)OC([O-])=C1C(F)(F)F
product: [NH3+]c1c([O-])oc([O-])c1C(F)(F)F
barrier: 71.6 ± 0.8 kcal/mol
reaction energy: 44.7 ± 0.8 kcal/mol

reactant: COC1(/C=C\Br)CO1
product: C=[O+][C-](/C=C\Br)OC
barrier: 49.1 ± 0.6 kcal/mol
reaction energy: 37.4 ± 2.1 kcal/mol

reactant: COC1(/C=C\Br)CO1
product: COC(=C=CBr)CO
barrier: 54.5 ± 0.6 kcal/mol
reaction energy: 1.3 ± 0.6 kcal/mol

reactant: COC1(/C=C\Br)CO1
product: COC1=CC(Br)OC1
barrier: 55.2 ± 2.1 kcal/mol
reaction energy: -27.2 ± 0.6 kcal/mol

reactant: COC1(/C=C\Br)CO1
product: BrC/C=C1\CO1.C=O
barrier: 56.7 ± 0.6 kcal/mol
reaction energy: 19.4 ± 0.6 kcal/mol

reactant: COC1(/C=C\Br)CO1
product: COCC(=O)/C=C\Br
barrier: 70.8 ± 0.6 kcal/mol
reaction energy: -18.2 ± 0.6 kcal/mol

reactant: CB(O)C(C)Cl
product: CB(Cl)C(C)O
barrier: 49.9 ± 0.4 kcal/mol
reaction energy: 19.8 ± 0.4 kcal/mol

reactant: CB(O)C(C)Cl
product: C=CB(C)O.Cl
barrier: 51.8 ± 0.4 kcal/mol
reaction energy: 20.2 ± 0.4 kcal/mol

reactant: CB(O)C(C)Cl
product: C=CCl.CBO
barrier: 61.9 ± 0.4 kcal/mol
reaction energy: 37.6 ± 0.4 kcal/mol

reactant: CB(O)C(C)Cl
product: CC(C)B=O.Cl
barrier: 64.0 ± 0.4 kcal/mol
reaction energy: 10.6 ± 0.4 kcal/mol

reactant: CB(O)C(C)Cl
product: CB1OC1C.Cl
barrier: 65.6 ± 0.4 kcal/mol
reaction energy: 45.1 ± 0.4 kcal/mol

reactant: CB(O)C(C)Cl
product: C.CC(Cl)B=O
barrier: 65.7 ± 0.4 kcal/mol
reaction energy: 16.8 ± 0.4 kcal/mol

reactant: CB(O)C(C)Cl
product: CB=O.CCCl
barrier: 68.6 ± 0.4 kcal/mol
reaction energy: 10.8 ± 0.4 kcal/mol

reactant: CB(O)C(C)Cl
product: CC1CB1O.Cl
barrier: 80.3 ± 0.4 kcal/mol
reaction energy: 48.0 ± 0.4 kcal/mol

reactant: C#CC(O)(C=C)CN
product: C=C=C(O)C=C.C=N
barrier: 49.5 ± 0.6 kcal/mol
reaction energy: 19.8 ± 0.6 kcal/mol

reactant: C#CC(O)(C=C)CN
product: C=CC1(CN)OC1=C
barrier: 76.7 ± 0.6 kcal/mol
reaction energy: 2.0 ± 0.6 kcal/mol

reactant: C#CC(O)(C=C)CN
product: NCC1=C(O)C=CC1
barrier: 79.3 ± 0.6 kcal/mol
reaction energy: -41.2 ± 0.6 kcal/mol

reactant: C#CC(O)(C=C)CN
product: C#C.C=CC(=O)CN
barrier: 80.5 ± 0.6 kcal/mol
reaction energy: 12.7 ± 0.6 kcal/mol

reactant: C#CC(O)(C=C)CN
product: C#CC(=O)CN.C=C
barrier: 92.5 ± 0.6 kcal/mol
reaction energy: 15.2 ± 0.6 kcal/mol

reactant: C#CC(O)(C=C)CN
product: C#CC(=O)C=C.CN
barrier: 96.3 ± 0.6 kcal/mol
reaction energy: 14.3 ± 0.6 kcal/mol

reactant: CCC(=O)CC(C)C
product: C/C=C(\O)CC(C)C
barrier: 73.2 ± 0.3 kcal/mol
reaction energy: 10.7 ± 0.3 kcal/mol

reactant: CCC(=O)CC(C)C
product: CC/C(O)=C/C(C)C
barrier: 74.2 ± 0.3 kcal/mol
reaction energy: 12.5 ± 0.3 kcal/mol

reactant: CCC(=O)CC(C)C
product: CC.CC(C)C=C=O
barrier: 88.5 ± 0.3 kcal/mol
reaction energy: 29.0 ± 0.3 kcal/mol